Loss of propene, calculated (gas phase, electronic energies; products apart; closed-shell steps only)

(barrier, reaction energy; kJ/mol)
- CCCN(C)C(=O)OC → C=CC.CNC(=O)OC: 360 ± 3, +79 ± 3
- CCCC(C=O)CBr → C=CC.O/C=C/CBr: 254 ± 2, +127 ± 2
- C=C(C)C(N)C(=C)CN → C=C(C=N)CN.C=CC: 337 ± 9, +72 ± 3
- CCCN(C)C(=O)OC → C/N=C(/O)OC.C=CC: 278 ± 3, +169 ± 3